Calculated relative energies of isomers, kJ/mol (gas phase, no zero-point energy; best shapes found)

CC(=O)C(C)(N)C=N  0
CC(=O)C(=N)CCN  1 ± 2
C/C(O)=C(\N)CC=N  44 ± 2
CC(=O)[C@@]1(N)C[C@H]1N  44 ± 2

---

CCC(C)CCOC(=O)O  0
CC[C@@H](C)[C@H](O)COC=O  71 ± 2
CC[C@@H](C)[C@H]1CO[C@@H](O)O1  89 ± 2
CC[C@@H](C)[C@@H](CO)O[C]O  242 ± 2

---

CC1SCC(=S)S1  0
C=CSCC(=S)S  94 ± 2
C=CSC=C(S)S  121 ± 2
C=C(S)SCC=S  122 ± 2

---

O=CC(CO)(N=S)C(=O)F  0
O=C(F)/C(=C/O)CON=S  61 ± 9
O=CC1(C(=O)F)CON1S  131 ± 9

---

FC12CCC=CN1CCC2  0
C=C=CN1CCCC1(C)F  147 ± 3
C=C=CNCCCC(=C)F  243 ± 3

---

COC(F)/C=C/N  0
CO/C=C/C(N)F  4 ± 2
COC(N)/C=C/F  37 ± 2
CO/C=[C-]/C([NH3+])F  295 ± 2

---

C=C(C)[C@@H](C(C)=O)[C@@H](C)N  0
C=C1CO[C@H](C)[C@H]1[C@@H](C)N  38 ± 3
C=C(C)[C@@H]1[C@@H](C)N[C@@]1(C)O  55 ± 3
C=C(C)[C@@H](C(=C)O)[C@@H](C)N  60 ± 3

---

CCC(/C=N/OC)=C\N=O  0
CCC(=C=NO)/C=N/OC  13 ± 3
CCC1=C(N=O)C1NOC  219 ± 3

---

CC1=NCC(Cl)C1(C)C  0
C=C1NCC(Cl)C1(C)C  34 ± 3
CC1(Cl)CC(=N)C1(C)C  70 ± 3
C=C(Cl)C(C)(C)C(C)=N  71 ± 3
CC1(C)[C@]2(C)NC[C@]12Cl  179 ± 3

---

Cc1ccc(CO)nn1  0
Cc1cc(CO)cnn1  14 ± 9
CC1=NN=C=C(CO)C1  270 ± 9
CC1=CC(CO)C#[N+][N-]1  345 ± 9